Isomers, calculated energies in kJ/mol (gas phase, electronic energies; best shapes found; ±2 kJ/mol)

BN(C=N)CBr < CN1[BH2-][NH+]=C1Br < [BH3-]/[N+](C=N)=C/Br < [BH3-]N(C#[NH+])CBr
0, 26, 168, 182

C[C@@H]1CC(C)(C)C[C@H]1S < CC(C=S)CC(C)(C)C < CCCC(C)(C)CC=S ≈ C=C(C)C[C@@H](C)[C@@H](C)S
0, 70, 72, 72